Lowest calculated barriers found (electronic energies, gas phase; products apart, ions in contact; closed-shell steps only; from a machine-learned potential)

# F/C([S-])=N\Cc1ccncc1
1. S=C=NCc1ccncc1.[F-]; Ea = 63 ± 3 kJ/mol; ΔE = 33 ± 3 kJ/mol  (dissociation)

---

# CCC(=S)C(C)=N
1. CCC1(S)N=C1C; Ea = 234 ± 9 kJ/mol; ΔE = 96 ± 2 kJ/mol
2. CCC1(S)CC1=N; Ea = 250 ± 9 kJ/mol; ΔE = 110 ± 2 kJ/mol
3. C/C=C(\S)C(C)=N; Ea = 261 ± 2 kJ/mol; ΔE = -5 ± 2 kJ/mol  ([1,3] hydrogen shift)
4. C=C(N)C(=S)CC; Ea = 281 ± 2 kJ/mol; ΔE = 4 ± 2 kJ/mol  ([1,3] hydrogen shift)
5. C=C.CC(=N)C=S; Ea = 303 ± 9 kJ/mol; ΔE = 126 ± 2 kJ/mol  (loss of ethylene)
6. CC.CC#N.[C-]#[S+]; Ea = 380 ± 2 kJ/mol; ΔE = 193 ± 2 kJ/mol
7. C.CCC(=S)C#N; Ea = 444 ± 2 kJ/mol; ΔE = 41 ± 2 kJ/mol  (loss of methane)